Easiest reactions found, calculated (electronic energies, gas phase; reactants and products apart; closed-shell steps only; machine-learned potential, ±0.7 kcal/mol)

reactant: CCC1=C(C)BCC1
product: B/C(C)=C(\C=C)CC
barrier: 56 kcal/mol
reaction energy: 30 kcal/mol

reactant: CCC1=C(C)BCC1
product: BCCC(=C=C)CC
barrier: 64 kcal/mol
reaction energy: 42 kcal/mol

reactant: CCC1=C(C)BCC1
product: C/C=C1\CCBC1C
barrier: 64 kcal/mol
reaction energy: 10 kcal/mol

reactant: NN.O=C(O)C1C=CCC1
product: NNC(O)(O)C1C=CCC1
barrier: 32 kcal/mol
reaction energy: -2 kcal/mol

reactant: NN.O=C(O)C1C=CCC1
product: NN[C@@H]1CC[C@@H](C(=O)O)C1
barrier: 55 kcal/mol
reaction energy: -19 kcal/mol

reactant: CC(=O)OC1C=CCC1.N
product: CC(=O)O[C@@H]1CC[C@@H](N)C1
barrier: 51 kcal/mol
reaction energy: -15 kcal/mol

reactant: CC(=O)OC1C=CCC1.N
product: CC(=O)O[C@@H]1CC[C@H](N)C1
barrier: 54 kcal/mol
reaction energy: -14 kcal/mol

reactant: CC(=O)OC1C=CCC1.N
product: CC(=O)O[C@@H]1CCC[C@H]1N
barrier: 59 kcal/mol
reaction energy: -16 kcal/mol

reactant: CC(=O)OC1C=CCC1.N
product: C.NC(=O)OC1C=CCC1
barrier: 84 kcal/mol
reaction energy: -7 kcal/mol

reactant: CCNCS.COC(=S)CO
product: CCNCSC(=S)OC.CO
barrier: 83 kcal/mol
reaction energy: 3 kcal/mol

reactant: NCC1C=CCC1.c1ccncc1
product: NC[C@@H]1CC[C@@H]2[C@H]1[C@@H]1C=C[C@H]2N=C1
barrier: 31 kcal/mol
reaction energy: -6 kcal/mol

reactant: CC(=O)C1C=CCC1.CO
product: CO[C@@](C)(O)[C@@H]1C=CCC1
barrier: 33 kcal/mol
reaction energy: -11 kcal/mol

reactant: CC(=O)C1C=CCC1.CO
product: CO[C@@H]1CC[C@@H](C(C)=O)C1
barrier: 55 kcal/mol
reaction energy: -17 kcal/mol

reactant: CC(=O)C1C=CCC1.CO
product: CO[C@@H]1CCC[C@H]1C(C)=O
barrier: 56 kcal/mol
reaction energy: -17 kcal/mol

reactant: CC(=O)C1C=CCC1.CO
product: CC(=O)C1C=C(C)CC1.O
barrier: 99 kcal/mol
reaction energy: -18 kcal/mol